Calculated reactions, lowest barriers found (electronic energies, gas phase; relative to separate molecules; products apart, ions in contact)

# C[Si](C)(Cl)CC(=O)O.[CH2-][S+](C)C

| product | reaction energy (kcal/mol) | barrier (kcal/mol) | kind |
|---|---|---|---|
| C[S+](C)C.C[Si](C)(Cl)CC(=O)[O-] | -23.6 ± 0.8 | -10.1 ± 0.8 | hydrogen transfer between molecules |

* * *

# CC1=C(C(=O)F)ON1C

| product | reaction energy (kcal/mol) | barrier (kcal/mol) | kind |
|---|---|---|---|
| C/N=C(\C)C(=O)C(=O)F | -47.8 ± 0.7 | 20.4 ± 0.6 | ring opening |
| C/N=C(/C)C(=O)C(=O)F | -42.2 ± 0.6 | 27.0 ± 2.1 | ring opening |
| C=C1/C(=C(\O)F)ON1C | 29.1 ± 0.6 | 50.1 ± 0.6 | [1,5] hydrogen shift |
| C=C1C(=C=O)ON1C.F | 46.5 ± 0.6 | 64.2 ± 0.6 | loss of hydrogen fluoride |

* * *

# COC(C)(C=N)SCO

| product | reaction energy (kcal/mol) | barrier (kcal/mol) | kind |
|---|---|---|---|
| CO/C(C)=C\N.OC=S | 11.4 ± 0.6 | 43.3 ± 0.6 |  |
| CO[C@]1(C)SCO[C@H]1N | -9.9 ± 0.6 | 49.8 ± 0.6 |  |
| C=O.COC(C)(S)C=N | 21.2 ± 0.6 | 57.9 ± 0.6 | loss of formaldehyde |
| C#N.CO.C[C]SCO | 76.5 ± 0.7 | 79.1 ± 0.6 |  |
| C#N.C[C]OC.OCS | 82.3 ± 0.6 | 80.4 ± 0.7 |  |

* * *

# CN(C=O)NS

| product | reaction energy (kcal/mol) | barrier (kcal/mol) | kind |
|---|---|---|---|
| C/N=C/O.N=S | 25.2 ± 2.0 | 38.8 ± 0.5 |  |
| CNNSC=O | 9.0 ± 0.4 | 46.2 ± 0.4 |  |
| CN=N.O=CS | 16.9 ± 0.4 | 47.6 ± 2.0 |  |
| CN1NSC1O | 23.4 ± 0.4 | 49.1 ± 0.4 |  |
| C/N=C/ONS | 30.0 ± 0.4 | 66.2 ± 2.0 | [1,3] shift of a group |

* * *

# C=NCC(F)C#N

| product | reaction energy (kcal/mol) | barrier (kcal/mol) | kind |
|---|---|---|---|
| C=NCN=C=CF | 37.3 ± 0.5 | 51.6 ± 0.5 | [3,3] sigmatropic shift |
| C=N/C=C/C#N.F | 3.6 ± 0.5 | 67.3 ± 0.5 | loss of hydrogen fluoride |
| C=NCC1=NC1F | 32.3 ± 0.5 | 70.2 ± 0.5 |  |
| FC1C=NCN=C1 | -3.1 ± 0.5 | 87.9 ± 2.1 |  |
| C#N.C=N/C=C\F | 26.4 ± 0.5 | 88.3 ± 2.1 | loss of hydrogen cyanide |
| C=NC(C#N)CF | -1.5 ± 0.5 | 92.4 ± 0.6 |  |
| N=C1CN=CC1F | -4.6 ± 0.5 | 93.8 ± 2.1 |  |
| C=NC(F)CC#N | -10.2 ± 0.5 | 113.0 ± 0.6 |  |

* * *

# C=C[C@](C)(O)C(C)(C)[C@@H](C)Cl

| product | reaction energy (kcal/mol) | barrier (kcal/mol) | kind |
|---|---|---|---|
| C=CC(C)(C)C(C)(O)C=C.Cl | 18.7 ± 0.8 | 53.0 ± 0.8 | loss of hydrogen chloride |
| C/C=C(/C)O.CC(C)=C(C)Cl | 13.2 ± 0.8 | 58.2 ± 0.8 |  |
| C=CC(C)=O.CC(C)C(C)Cl | 4.8 ± 0.8 | 86.3 ± 0.8 |  |
| C[C@@H](Cl)[C@]1(C)CCC[C@]1(C)O | -18.7 ± 0.8 | 106.0 ± 0.8 |  |